Computed reactant, transition state and product (electronic energies, gas phase; ±0.8 kcal/mol)

C=C[C@H](N/C=C/B(O)O)[C@@H]1CO1 → N=C[C@@H](C/C=C/[C@@H]1CO1)B(O)O ([3,3] sigmatropic shift)

Start (Å)
C -0.2 1.2 -1.4
C -1.1 1.1 -0.4
N -1.0 0.3 0.7
C 0.0 -0.7 0.9
C 1.3 -0.1 1.1
C 2.5 -0.5 0.6
B -0.5 2.2 -2.6
O -1.7 2.9 -2.6
O 0.5 2.3 -3.5
C -0.4 -1.6 2.0
C -0.3 -3.0 1.9
O -1.5 -2.4 1.8
H 0.7 0.7 -1.3
H -2.1 1.6 -0.5
H -1.9 0.0 1.1
H 0.1 -1.3 -0.1
H 1.3 0.8 1.8
H 3.4 -0.1 0.9
H 2.5 -1.3 -0.1
H -1.8 3.5 -3.4
H 0.3 2.9 -4.3
H -0.3 -1.1 3.0
H -0.1 -3.6 2.8
H 0.1 -3.5 1.0

Saddle point (Å), 36.9 kcal/mol above the start
C -0.0 1.6 -0.8
C -1.2 0.9 -0.5
N -1.3 0.4 0.8
C -0.0 -1.1 0.9
C 1.2 -0.5 0.5
C 1.3 -0.1 -0.8
B 0.2 2.2 -2.2
O -0.6 1.8 -3.2
O 1.2 3.1 -2.3
C -0.3 -1.5 2.3
C -0.4 -2.9 2.7
O -1.6 -2.0 2.6
H 0.5 2.0 0.0
H -1.8 0.6 -1.3
H -2.2 -0.2 0.8
H -0.6 -1.7 0.2
H 1.8 -0.1 1.2
H 2.2 0.4 -1.2
H 0.8 -0.6 -1.6
H -0.4 2.2 -4.1
H 1.4 3.4 -3.2
H 0.1 -0.8 3.0
H -0.2 -3.2 3.7
H -0.4 -3.6 2.0

Product (Å), -1.0 kcal/mol from the start
C 0.0 1.6 -0.7
C -1.4 1.4 -0.4
N -2.0 2.1 0.5
C 0.3 -1.6 0.9
C 0.8 -0.4 0.7
C 0.8 0.3 -0.7
B 0.2 2.2 -2.2
O -0.7 1.9 -3.1
O 1.3 3.0 -2.4
C 0.2 -2.2 2.3
C 0.2 -3.6 2.5
O -1.0 -2.9 2.6
H 0.5 2.3 0.0
H -1.9 0.5 -0.9
H -3.0 1.8 0.6
H -0.1 -2.2 0.1
H 1.1 0.2 1.5
H 1.9 0.5 -0.9
H 0.5 -0.4 -1.4
H -0.5 2.2 -4.0
H 1.4 3.3 -3.3
H 0.5 -1.6 3.1
H 0.6 -4.0 3.4
H 0.3 -4.3 1.6

Bond lengths, start to saddle to product (Å; atoms in order): N3–C4 1.45, 1.99, 4.32; C1–C6 3.81, 2.18, 1.55


OC(F)=C1CC1 → F.O=C=C1CC1 (loss of hydrogen fluoride)

Start (Å)
O 0.5 2.1 0.7
C 0.6 0.8 0.8
F 1.4 0.4 1.9
C 0.1 -0.1 -0.0
C -0.2 -1.5 -0.4
C -0.8 -0.3 -1.2
H 1.1 2.5 1.4
H -0.9 -2.0 0.2
H 0.6 -2.0 -0.8
H -0.3 -0.1 -2.2
H -1.8 -0.1 -1.1

Saddle point (Å), 46.2 kcal/mol above the start
O 0.6 2.3 0.8
C 0.4 1.1 0.5
F 1.4 0.6 1.9
C -0.0 0.1 -0.1
C -0.2 -1.4 -0.3
C -0.8 -0.4 -1.3
H 1.2 1.8 1.7
H -0.8 -1.9 0.3
H 0.7 -1.9 -0.7
H -0.4 -0.3 -2.3
H -1.9 -0.3 -1.2

Product (Å), 0.4 kcal/mol from the start
O 1.0 1.0 1.4
C 0.4 0.4 0.6
F 2.4 2.6 3.3
C -0.2 -0.2 -0.3
C -0.6 -1.6 -0.9
C -1.0 -0.3 -1.6
H 1.9 2.1 2.7
H -1.3 -2.1 -0.3
H 0.2 -2.1 -1.4
H -0.5 0.0 -2.5
H -2.1 0.0 -1.5

Bond lengths, start to saddle to product (Å; atoms in order): O1–H7 0.96, 1.20, 1.86; C2–F3 1.34, 1.76, 3.96; F3–H7 2.16, 1.20, 0.92


CC1(Br)C(=S)CCN1SCO → Br.C=C1C(=S)CCN1SCO (loss of hydrogen bromide)

Start (Å)
C -1.4 -1.5 1.0
C -0.2 -0.5 0.8
Br 1.3 -1.7 -0.3
C 0.6 -0.1 1.9
S 0.7 -0.8 3.3
C 1.3 1.2 1.5
C 0.7 1.6 0.1
N -0.5 0.6 0.0
S -1.6 0.8 -1.2
C -0.8 -0.3 -2.5
O 0.5 0.1 -2.9
H -2.2 -1.0 1.5
H -1.0 -2.3 1.6
H -1.7 -1.8 0.0
H 2.4 1.1 1.4
H 1.1 2.0 2.2
H 1.3 1.4 -0.7
H 0.3 2.6 0.1
H -0.9 -1.3 -2.2
H -1.5 -0.1 -3.4
H 1.1 -0.4 -2.3

Saddle point (Å), 21.4 kcal/mol above the start
C -1.1 -1.5 1.1
C -0.5 -0.3 1.0
Br 0.5 -3.4 -0.7
C 0.5 0.2 1.9
S 1.1 -0.6 3.2
C 1.0 1.5 1.4
C 0.2 1.7 0.1
N -0.7 0.6 0.0
S -1.7 0.3 -1.3
C -0.3 0.1 -2.6
O 0.8 -0.5 -2.1
H -2.0 -1.7 0.6
H -1.0 -2.0 2.1
H -0.3 -2.4 0.3
H 2.0 1.6 1.3
H 0.7 2.3 2.2
H 0.9 1.7 -0.7
H -0.3 2.7 0.1
H -0.8 -0.4 -3.4
H -0.1 1.1 -3.0
H 0.7 -1.4 -1.9

Product (Å), 18.1 kcal/mol from the start
C -1.1 -1.4 1.2
C -0.5 -0.3 1.0
Br 0.7 -3.8 -0.7
C 0.6 0.3 1.9
S 1.3 -0.5 3.1
C 0.8 1.7 1.5
C 0.2 1.8 0.1
N -0.8 0.7 0.1
S -1.7 0.4 -1.3
C -0.4 0.1 -2.5
O 0.7 -0.7 -2.1
H -1.9 -1.8 0.6
H -0.9 -2.0 2.1
H 0.2 -2.8 0.2
H 1.8 2.0 1.6
H 0.2 2.3 2.2
H 1.0 1.6 -0.7
H -0.2 2.7 -0.2
H -0.9 -0.2 -3.4
H 0.1 1.1 -2.8
H 0.3 -1.6 -2.0

Bond lengths, start to saddle to product (Å; atoms in order): C1–H14 1.09, 1.44, 2.11; C2–Br3 2.27, 3.67, 4.10; Br3–H14 3.09, 1.65, 1.44